Easiest reactions found, calculated (electronic energies, gas phase; relative to separate molecules; products apart, ions in contact; closed-shell steps only)

**C=C=NN=C=O.S=C1C=NPC1**
* C=C([N-]N=C=O)SC1=C[N+]#[PH]C1, Ea = 15 ± 1 kcal/mol, energy change 4 ± 2 kcal/mol  (addition)
* O=C=N/N=C/CSC1=CN=[PH]=C1, Ea = 24 ± 1 kcal/mol, energy change -40 ± 1 kcal/mol  (addition)
* C=C=NNC(=O)Sc1cn[pH]c1, Ea = 26 ± 1 kcal/mol, energy change -26 ± 1 kcal/mol  (addition)
* C=C=NN(C=O)P1CC(=S)C=N1, Ea = 37 ± 1 kcal/mol, energy change -31 ± 1 kcal/mol  (addition)
* O=C=N/N=C1/CSC2=CN1PC2, Ea = 37 ± 1 kcal/mol, energy change 1 ± 1 kcal/mol  ([4+2] cycloaddition)
* C=C=NN1C(=O)N2PC[C-]3C2[S+]31, Ea = 44 ± 1 kcal/mol, energy change 25 ± 1 kcal/mol

* * *

**NC1CC(Cl)=NSC1(F)F**
* FC1(F)C=CC(Cl)=NS1.N, Ea = 54 ± 1 kcal/mol, energy change 16 ± 1 kcal/mol  (loss of ammonia)
* C=C(Cl)NSC(F)(F)C=N, Ea = 58 ± 1 kcal/mol, energy change 29 ± 1 kcal/mol
* F.NC1=C(F)SN=C(Cl)C1, Ea = 70 ± 1 kcal/mol, energy change 17 ± 1 kcal/mol  (loss of hydrogen fluoride)
* FC1(F)SN[C@@]2(Cl)C[C@@H]1N2, Ea = 71 ± 1 kcal/mol, energy change 20 ± 1 kcal/mol
* NC1CC#[N+]SC1(F)F.[Cl-], Ea = 78 ± 1 kcal/mol, energy change 75 ± 1 kcal/mol  (dissociation)
* NC(F)(F)C1CC(Cl)=NS1, Ea = 87 ± 1 kcal/mol, energy change -12 ± 1 kcal/mol
* NC(/C=C(/Cl)N=S)C(F)F, Ea = 103 ± 1 kcal/mol, energy change 36 ± 2 kcal/mol
* N=CC/C(Cl)=N\SC(F)F, Ea = 112 ± 1 kcal/mol, energy change 23 ± 1 kcal/mol

* * *

**CC1CC(=C=S)CC1=O**
* CC1=C([O-])CC(C#[S+])C1, Ea = 67 ± 1 kcal/mol, energy change 46 ± 2 kcal/mol  (hydrogen shift)
* C[C@@H]1CC(=C=S)[C@H]2O[C@@H]12, Ea = 69 ± 2 kcal/mol, energy change 24 ± 1 kcal/mol
* CC1CC(=C=S)C=C1O, Ea = 72 ± 1 kcal/mol, energy change 7 ± 1 kcal/mol  ([1,3] hydrogen shift)
* CC1=C(O)CC(=C=S)C1, Ea = 78 ± 1 kcal/mol, energy change 9 ± 1 kcal/mol  ([1,3] hydrogen shift)
* C[C@@]12C[C@]1(C=S)CC2=O, Ea = 82 ± 2 kcal/mol, energy change 19 ± 1 kcal/mol

* * *

**O=C[C@@]1(Cl)O[C@H](F)S1**
* F[C@H]1O[C@]2(Cl)O[C@@H]2S1, Ea = 35 ± 1 kcal/mol, energy change 3 ± 1 kcal/mol
* O=CC(=S)Cl.O=CF, Ea = 35 ± 1 kcal/mol, energy change -4 ± 1 kcal/mol  (retro-[2+2] cycloaddition)
* FC(=S)OC1(Cl)CO1, Ea = 79 ± 1 kcal/mol, energy change 10 ± 1 kcal/mol

* * *

**CCc1c(O)c[nH]c1O**
* CCC1=C(O)CN=C1O, Ea = 44 ± 1 kcal/mol, energy change -6 ± 1 kcal/mol  ([1,5] hydrogen shift)
* CCC1=C([O-])[NH2+]C=C1O, Ea = 58 ± 1 kcal/mol, energy change 21 ± 1 kcal/mol  ([1,3] hydrogen shift)
* CCC1=C(O)NCC1=O, Ea = 60 ± 1 kcal/mol, energy change -11 ± 1 kcal/mol  ([1,3] hydrogen shift)
* CCC1C(=O)NC=C1O, Ea = 63 ± 1 kcal/mol, energy change -9 ± 1 kcal/mol  ([1,3] hydrogen shift)
* C.C=C1C(=O)NC=C1O, Ea = 67 ± 1 kcal/mol, energy change 9 ± 1 kcal/mol  (loss of methane)
* CCc1c(O)cn[c-]1[OH2+], Ea = 71 ± 1 kcal/mol, energy change 64 ± 1 kcal/mol  ([1,3] hydrogen shift)
* CCC1C([O-])=C[NH+]=C1O, Ea = 74 ± 1 kcal/mol, energy change 23 ± 1 kcal/mol  ([1,3] hydrogen shift)

* * *

**C/N=C1/NNCO1**
* CNC1=NNCO1, Ea = 57 ± 1 kcal/mol, energy change -4 ± 1 kcal/mol  ([1,3] hydrogen shift)
* CN=C=NNCO, Ea = 71 ± 1 kcal/mol, energy change 18 ± 1 kcal/mol